Calculated relative energies of isomers, kJ/mol (gas phase, electronic energies; best shapes found)

isomer,energy
CC1N=C(Br)CC1=O,0
CC1=COCC(Br)=N1,76 ± 2
C=C(C=O)/N=C(\C)Br,82 ± 2
C[C@@]12N=C(Br)C[C@@H]1O2,88 ± 2
CC(=C=O)/N=C(\C)Br,109 ± 2
CC1(C=O)CC(Br)=N1,110 ± 2
C=C(Br)/N=C(/C)C=O,110 ± 2
C=C=NC(C)(Br)C=O,129 ± 2

isomer,energy
C=C(CF)CC(C=O)B(O)O,0
C=C(CF)CO/C=C/B(O)O,38 ± 3
C=C(/C=[O+]/CC=[B-](O)O)CF,265 ± 9

isomer,energy
C=C1S[C@@H]2CN1C[C@@H]2O,0
C=C1SC(C=O)CN1C,1 ± 3
C=C1SCCN1CC=O,6 ± 3
C[C@@]12O[C@H]3CN1C[C@H]3S2,57 ± 3
C#CN1C[C@@H](S)[C@@H](O)C1,134 ± 3

isomer,energy
C=C(CCC=O)C(F)F,0
CC1CC(=C(F)F)CO1,13 ± 3
C=COCC(=C)C(F)F,75 ± 3